Computed reactions and their energies (electronic energies, gas phase; ±0.8 kcal/mol)

reaction, reaction energy (kcal/mol)
CCC1(NC)CN=NC(S)=N1>>C=N/N=C(S)\N=C(/CC)NC,-9.1
CCC1(NC)CN=NC(S)=N1>>CCC1(NC)CN=NC(=S)N1,-8.2
CCC1(NC)CN=NC(S)=N1>>CCC1(NC)C=NN=C(S)N1,-12.2
CCC1(NC)CN=NC(S)=N1>>CCN1CC(NC)=NC(S)=N1,-20.8
CCC1(NC)CN=NC(S)=N1>>CNC12CC[NH+](C1)N=C(S)[N-]2,3.2